Calculated reaction energies (gas phase, electronic energies; reactants and products apart; closed-shell steps only; ±0.6 kcal/mol)

C=C(C)C1CS1.C=[O+][O-]

| product | reaction energy (kcal/mol) |
|---|---|
| C[C@]1([C@@H]2CS2)CCOO1 | -67.7 |
| C[C@]1([C@H]2CS2)CCOO1 | -68.5 |
| CC1(C2CS2)COOC1 | -64.3 |
| C=C(C)C1CSCOO1 | -62.2 |

CN(C)C1CS1.O=CO

| product | reaction energy (kcal/mol) |
|---|---|
| CN(C)C(S)COC=O | -9.1 |

COC1CS1.O=CO

| product | reaction energy (kcal/mol) |
|---|---|
| COC(S)COC=O | -10.7 |
| OC(O)COC1CS1 | -2.6 |

C1CS1.O=CO

| product | reaction energy (kcal/mol) |
|---|---|
| O=COCCS | -13.2 |
| OC1OCCS1 | -8.0 |

O=CO.OC1CS1

| product | reaction energy (kcal/mol) |
|---|---|
| O[C@H]1CS[C@@H](O)O1 | -14.5 |

N#CC1CS1.O=CO

| product | reaction energy (kcal/mol) |
|---|---|
| N=C(OC=O)C1CS1 | -3.6 |
| OC(O)N=C=C1CS1 | 34.9 |
| N#CC(S)COC=O | -10.1 |

FC(F)C1CS1.O=CO

| product | reaction energy (kcal/mol) |
|---|---|
| O=COCC(S)C(F)F | -11.1 |
| O[C@H]1O[C@@H](C(F)F)CS1 | -6.6 |
| OC(O)C1(C(F)F)CS1 | -2.1 |

O=CO.OCCC1CS1

| product | reaction energy (kcal/mol) |
|---|---|
| OC(O)OCCC1CS1 | -2.4 |
| O.O=COCCC1CS1 | -3.5 |